Calculated relative energies of isomers, kJ/mol (electronic energies, gas phase; best shapes found; from a machine-learned potential)

C=NN1C(=O)/C(=C(/N)F)BC1O  0
NC(F)C(B/C=N\N=C/O)=C=O  33 ± 4
N/C(F)=C(\B/C=N\N=C/O)C=O  35 ± 4
N[C@@H](F)C(=C=O)B1CN=N[C@H]1O  35 ± 4
N/C(F)=C(/C#[O+])[BH-]1CN=NC1O  89 ± 4
N/C(F)=C1\[BH-]2C=[NH+]N(C1=O)C2O  96 ± 4
N/C(F)=C(\[BH2-]C/N=N\C=O)C#[O+]  179 ± 4

FC1(CP)CCCC=N1  0
F[C@@H](CP)[C@@H]1CCC=N1  21 ± 3
N=CCC/C=C(/F)CP  85 ± 3

CC[C@@H](C)[C@H]1COC(=O)C1  0
CC/C(C)=C\COC(C)=O  55 ± 2
C=C1OC[C@@H]([C@@H](C)CC)O1  123 ± 2
C=C(O)OC/C=C(/C)CC  167 ± 2

CC[SiH2]/C=C/C(=S)CC  0
CCC(=S)CC1CC[SiH2]1  25 ± 3
CC/C(S)=C/C1CC[SiH2]1  29 ± 3
CCC(S)=C=CCC[SiH3]  105 ± 3

C[C@@H](OC(=O)F)[C@H](Cl)C#N  0
C[C@H]1O[C@@](F)(Cl)O[C@@H]1C#N  63 ± 3
C[C@@H]1C=C=NO[C@](F)(Cl)O1  397 ± 3

COB(CSC)C(C)(C)C  0
COC(BSC)C(C)(C)C  110 ± 3
COC1[BH-](C(C)(C)C)[S+]1C  174 ± 3

C[C@@H](CCO)[C@](C)(Br)C#N  0
C[C@H]1[C@H](CO)C(=N)[C@@]1(C)Br  50 ± 3
C[C@@]1(Br)C(=N)C[C@H]1CCO  70 ± 3
C[C@H]1[C@H](CO)N[C][C@@]1(C)Br  127 ± 3
C[C@@]1(Br)[C]NC[C@H]1CCO  146 ± 3

CN[C@@]12S[C@]1(C)CCC2=O  0
C=C1CCC(=O)C1(S)NC  46 ± 3
C=C1CC[C@@]2(O)S[C@@]12NC  65 ± 3
C=C1CC=C(O)C1(S)NC  94 ± 3
C=C1CCC(=O)C1([S-])[NH2+]C  100 ± 3
CN[C@@]1(S)C(=O)[C@H]2C[C@]21C  138 ± 3

Cl[C@@H]1S[C@]12CPN2  0
SC(Cl)C12C=[PH]1N2  14 ± 2
N=C(C=P)C(S)Cl  25 ± 2
SC(Cl)C1=[NH+][P-]C1  71 ± 2

CS(=O)(=O)C/C=[O+]/[B-](F)(F)F  0
CS(=O)(=O)CC(F)OB(F)F  6 ± 3
CS(=O)(=[OH+])/C=C/O[B-](F)(F)F  91 ± 3
C=S(C)(=O)/[O+]=C/O[B-](F)(F)F  166 ± 3
C=S(=O)(O)C/C=[O+]/[B-](F)(F)F  191 ± 3